Calculated reactions (gas phase, electronic energies; relative to separate molecules; from a machine-learned potential)

**BC1=CC=C=C(C)CC1**
* BC12C=CC1=C(C)CC2, barrier 32.7 ± 0.6 kcal/mol
* BC(=C)/C=C\C1=C(C)C1, barrier 47.4 ± 0.7 kcal/mol
* B[C@H]1CCC(=C)C2=C[C@H]21, barrier 51.7 ± 0.6 kcal/mol
* BC1=CC=CC(=C)CC1, barrier 51.8 ± 0.7 kcal/mol
* BC1(C)C=CC#CCC1, barrier 76.5 ± 0.6 kcal/mol


**C=C(C)/C=C(\P)C1CO1**
* CC(C)=CC(=P)C1CO1, barrier 24.8 ± 0.6 kcal/mol
* CC(C)=C/C(P)=C1/CO1, barrier 76.7 ± 0.6 kcal/mol


**C=CN(C)C.Nc1ccccn1**
* CN(C)[C@H]1C[C@@]2(N)C=C[C@@H]1C=N2, barrier 36.0 ± 0.8 kcal/mol
* C[NH+](C)[CH-]Cc1ccnc(N)c1, barrier 66.9 ± 0.8 kcal/mol


**C=CC(=C)[C@]1(N)C[C@@H]1C**
* C=CC/C(N)=C(\C)C=C, barrier 37.6 ± 0.6 kcal/mol
* C=CC/C(N)=C(/C)C=C, barrier 52.3 ± 0.7 kcal/mol
* C=C/C(C)=C(N)/C=C\C, barrier 53.8 ± 2.1 kcal/mol
* C=CC(=C)C(=N)C(C)C, barrier 86.6 ± 0.6 kcal/mol